Calculated relative energies of isomers, kcal/mol (electronic energies, gas phase; best shapes found; from a machine-learned potential)

COC(C)(C)ONC=O  0
COC1NOC(C)(C)O1  2 ± 1
C=C(C)OC(NO)OC  23 ± 1

CC1=C[SiH2]C2=NCC2C1  0
C=CC1=NC(C(=C)C)[SiH2]1  11 ± 1
C=C(C)C1[SiH2]C2=CCN21  43 ± 1
CC(C)=C[SiH2]C1=CC=N1  48 ± 1

O=CC=C=C=S  0
O=C1CC1=C=S  11 ± 1
S=C=C=C1CO1  25 ± 1
S=C1C#CCO1  57 ± 1

CC1SCC(=N)S1  0
CC1SC=C(N)S1  5 ± 1
CC(S)SC=C=N  31 ± 1
CC1S[S+]1/C=C/[NH-]  46 ± 1
C[C@H](S)S[C@H]1C=N1  50 ± 1

CC(=N)C1CCCCO1  0
C=C(N)C1CCCCO1  3 ± 1
C/C(N)=C/CCCC=O  6 ± 1
C=C(N)CCCCC=O  7 ± 1
C[C@]1(N)[C@H]2CCC[C@@H]1O2  11 ± 1
C=C(N)/C=C/CCCO  15 ± 1
C=CCCC(O)C(=C)N  17 ± 1

CC1(N=S)ON=C1Br  0
SN1CC12ON=C2Br  9 ± 2
C=C(N=[SH+])/C(Br)=N\[O-]  14 ± 2
O=N/C(Br)=C1\CN1S  15 ± 2
S=NCC1=C(Br)NO1  19 ± 2